Easiest reactions found, calculated (gas phase, electronic energies; reactants and products apart; closed-shell steps only; from a machine-learned potential)

product, barrier, reaction energy (eV)

C[C@H]1NC[C@@H](CO)[C@@H]1O
CCNCC(C=O)CO	3.38 ± 0.09	0.36 ± 0.03
CC(C=O)NCCCO	3.68 ± 0.03	0.42 ± 0.03
C=N[C@H](C)[C@@H](O)CCO	4.77 ± 0.03	0.49 ± 0.03

* * *

[C]1SCC[SiH2]C2C=C12
C1#CSCC[SiH2]/C=C\1	0.29 ± 0.02	-2.29 ± 0.03
C#CC1=C[SiH2]CCS1	0.79 ± 0.03	-2.54 ± 0.03
S=C1CC[SiH2]C2C=C12	1.53 ± 0.09	-1.64 ± 0.03
C1#CSCC/[SiH]=C\C1	1.96 ± 0.09	-1.33 ± 0.02

* * *

C/C(O)=C/CF.C[C@H]1N=C[C@@H]1N
C[C@@H](O)[C@H](CF)N[C@H]1C=N[C@@H]1C	3.18 ± 0.04	-0.51 ± 0.04

* * *

COC(CC(F)(F)F)(OC)C(=O)O
C=O.COC(CC(F)(F)F)=C(O)O	3.20 ± 0.04	1.41 ± 0.04
COC(C=C(F)F)(OC)C(=O)O.F	3.29 ± 0.04	1.33 ± 0.04
COC1(CC(F)(F)F)OCC1(O)O	3.85 ± 0.04	0.65 ± 0.04
COC(CC(O)(F)F)(OC)C(=O)F	3.88 ± 0.04	0.08 ± 0.04

* * *

C=NSC#CSC
C#N.CSC=C=S	1.30 ± 0.02	-0.42 ± 0.02
C=NC.S=C=C=S	3.09 ± 0.02	0.81 ± 0.09

* * *

COC(CC(C)(C)C)OC
CO.CO/C=C/C(C)(C)C	2.88 ± 0.02	0.95 ± 0.02
C.COC(=O)CC(C)(C)C	3.83 ± 0.09	-0.91 ± 0.02